Isomers by computed energy, kcal/mol (electronic energies, gas phase; best shapes found; from a machine-learned potential)

C[C@@]12CC[C@@H](CC1)O2 < CC1(O)CC=CCC1 < C/C=C\CCC(C)=O < CC/C=C\CC(C)=O < C=CCC/C=C(/C)O
0.0, 2.8 ± 0.3, 11.8 ± 0.3, 12.9 ± 0.3, 23.7 ± 0.3

---

CCCN(CC)/N=N/S < CCCN1CCN(S)N1 < CCCN(CC)NN=S
0.0, 11.2 ± 0.7, 11.9 ± 0.6

---

C=C(N)C(C(N)=O)C(C)(C)O < C/C(N)=C\C(=N)OC(C)(C)O < C=C(N)/C=C(\N)OC(C)(C)O < CC(C)(O)OC(=N)[C@H]1C[C@@H]1N
0.0, 12.1 ± 0.8, 24.6 ± 0.8, 28.2 ± 0.8

---

[BH3-][N+]#C/C=C/S(C)(=O)=O < CS(=O)(=O)/C=C/C1=[NH+][BH2-]1 < [BH3-][N+]#CCC1CS1(=O)=O < BN[C]/C=C/S(C)(=O)=O
0.0, 5.3 ± 0.6, 15.3 ± 0.7, 16.5 ± 0.6